Computed activation energies (electronic energies, gas phase; closed-shell steps only; from a machine-learned potential, ±2 kcal/mol)

c1c2[c:3]([CH2:4][F:5])[s:6]c1C[C:2]2=[CH2:1]>>C1=C2[C:2]([CH2:1][F:5])(CC1=[S:6])[C:3]2=[CH2:4]
broken C3-S6, C4-F5; formed C1-F5, C2-C3
barrier 56.9 kcal/mol